Calculated reaction path (gas phase, electronic energies; ±1.7 kJ/mol)

CC(C)[C@@H](O)[C@H]1COCO1 → CC(C)/C=C1\COCO1.O (loss of water)

Start (Å)
C 0.39 0.02 2.24
C -0.78 0.14 1.27
C -2.02 -0.47 1.91
C -0.45 -0.50 -0.09
O -1.60 -1.16 -0.60
C -0.01 0.51 -1.14
C 1.38 1.11 -0.95
O 2.22 0.17 -1.61
C 1.49 -0.15 -2.76
O 0.12 -0.18 -2.39
H 0.16 0.52 3.18
H 1.31 0.45 1.86
H 0.58 -1.03 2.46
H -0.99 1.20 1.10
H -2.90 -0.37 1.28
H -2.21 0.01 2.87
H -1.87 -1.54 2.09
H 0.36 -1.23 0.05
H -1.38 -1.41 -1.50
H -0.78 1.27 -1.24
H 1.71 1.20 0.07
H 1.45 2.09 -1.45
H 1.63 0.62 -3.53
H 1.80 -1.13 -3.12

Saddle point (Å), 302 kJ/mol above the start
C 0.74 -0.60 1.70
C -0.61 -0.12 1.17
C -1.75 -0.89 1.84
C -0.58 -0.31 -0.31
O -2.31 0.18 -0.82
C 0.00 0.65 -1.21
C 0.99 1.70 -0.79
O 2.25 1.16 -1.22
C 1.97 0.04 -2.04
O 0.60 0.10 -2.38
H 0.80 -0.44 2.78
H 1.58 -0.08 1.23
H 0.87 -1.67 1.51
H -0.72 0.94 1.38
H -2.71 -0.52 1.50
H -1.69 -0.77 2.92
H -1.68 -1.95 1.61
H -0.61 -1.34 -0.66
H -2.68 -0.46 -1.45
H -1.43 0.82 -1.36
H 1.02 1.87 0.29
H 0.82 2.64 -1.30
H 2.56 0.07 -2.94
H 2.17 -0.88 -1.46

Product (Å), 15 kJ/mol from the start
C 0.33 -1.06 2.57
C -0.39 -0.31 1.44
C -1.90 -0.39 1.64
C 0.01 -0.88 0.11
O -2.13 1.28 -1.51
C 0.66 -0.20 -0.82
C 1.12 1.24 -0.83
O 1.36 1.48 -2.21
C 1.78 0.25 -2.71
O 1.01 -0.74 -2.04
H 0.05 -0.64 3.54
H 1.41 -1.00 2.46
H 0.04 -2.11 2.57
H -0.09 0.74 1.48
H -2.43 0.20 0.88
H -2.18 -0.01 2.62
H -2.24 -1.42 1.56
H -0.23 -1.92 -0.08
H -1.80 1.61 -2.35
H -1.60 0.48 -1.35
H 2.04 1.37 -0.25
H 0.36 1.93 -0.48
H 1.59 0.19 -3.77
H 2.84 0.08 -2.48

Changing bonds at start, saddle and product (Å; atoms numbered as listed): C4-O5 1.42, 1.87, 3.44; C6-H20 1.09, 1.45, 2.43; O5-H20 2.65, 1.21, 0.96


C=C(/C=C/C)CO → CC1C=C(CO)C1 (ring closure (ring of 4))

Start (Å)
C 1.65 0.51 1.20
C 0.73 0.69 0.24
C -0.06 -0.41 -0.34
C -0.44 -1.51 0.31
C -1.23 -2.62 -0.30
C 0.48 2.05 -0.33
O -0.91 2.34 -0.22
H 1.90 -0.48 1.56
H 2.18 1.35 1.62
H -0.37 -0.28 -1.37
H -0.19 -1.61 1.36
H -1.43 -2.43 -1.35
H -2.18 -2.75 0.21
H -0.69 -3.57 -0.23
H 0.78 2.05 -1.38
H 1.08 2.79 0.21
H -1.09 3.15 -0.69

Saddle point (Å), 177 kJ/mol above the start
C 1.26 -0.03 0.70
C 0.35 0.71 -0.12
C -0.62 -0.19 -0.45
C -0.50 -1.22 0.52
C -0.68 -2.68 0.22
C 0.46 2.17 -0.42
O -0.83 2.69 -0.67
H 1.78 -0.87 0.26
H 1.78 0.43 1.54
H -1.30 -0.19 -1.30
H -0.66 -0.93 1.55
H -0.77 -2.86 -0.85
H -1.57 -3.08 0.72
H 0.17 -3.26 0.58
H 1.11 2.33 -1.28
H 0.94 2.66 0.44
H -0.74 3.59 -0.98

Product (Å), 33 kJ/mol from the start
C 0.94 -0.24 0.76
C 0.10 0.72 -0.05
C -1.02 -0.01 0.04
C -0.36 -1.11 0.86
C -0.28 -2.48 0.22
C 0.44 2.02 -0.68
O -0.73 2.56 -1.26
H 1.76 -0.73 0.23
H 1.31 0.14 1.72
H -2.02 0.13 -0.34
H -0.75 -1.18 1.88
H 0.13 -2.40 -0.79
H -1.27 -2.94 0.15
H 0.36 -3.15 0.80
H 1.22 1.86 -1.44
H 0.86 2.69 0.07
H -0.51 3.39 -1.68

Bond lengths, start to saddle to product (Å; atoms in order): C1-C4 3.04, 2.14, 1.57


C[C@H]1CC(=O)[C@](C)(Br)OC1=O → CC(=O)C(=O)CC(C)C(=O)Br

Start (Å)
C -1.15 2.52 0.21
C -0.48 1.23 -0.20
C 0.71 0.87 0.69
C 1.33 -0.45 0.34
O 2.43 -0.79 0.69
C 0.44 -1.40 -0.48
C 0.74 -2.85 -0.23
Br 0.90 -0.99 -2.37
O -0.92 -1.19 -0.25
C -1.46 0.08 -0.18
O -2.64 0.18 -0.07
H -1.53 2.46 1.23
H -1.99 2.75 -0.45
H -0.43 3.34 0.16
H -0.12 1.30 -1.23
H 0.38 0.80 1.73
H 1.48 1.64 0.66
H 1.79 -3.05 -0.40
H 0.50 -3.08 0.81
H 0.12 -3.46 -0.88

Saddle point (Å), 142 kJ/mol above the start
C -1.25 2.42 0.30
C -0.37 1.38 -0.40
C 0.79 0.94 0.49
C 1.34 -0.46 0.30
O 2.49 -0.75 0.51
C 0.28 -1.53 0.12
C 0.69 -2.96 0.15
Br 0.50 -0.84 -2.35
O -0.91 -1.19 0.30
C -1.25 0.27 -0.85
O -2.31 0.10 -1.28
H -1.71 2.00 1.19
H -2.03 2.79 -0.37
H -0.62 3.26 0.60
H 0.02 1.78 -1.34
H 0.45 0.97 1.53
H 1.62 1.64 0.40
H 1.67 -3.08 -0.30
H 0.74 -3.27 1.19
H -0.06 -3.56 -0.37

Product (Å), 43 kJ/mol from the start
C -0.82 2.79 -0.31
C -0.23 1.41 -0.57
C 0.11 0.71 0.76
C 0.95 -0.54 0.58
O 2.13 -0.50 0.33
C 0.24 -1.90 0.75
C 1.06 -3.11 0.43
Br -0.37 -0.83 -2.44
O -0.90 -1.92 1.13
C -1.23 0.57 -1.33
O -2.40 0.67 -1.33
H -1.71 2.72 0.30
H -1.08 3.28 -1.24
H -0.08 3.40 0.21
H 0.68 1.48 -1.17
H -0.80 0.48 1.30
H 0.72 1.40 1.34
H 1.42 -3.06 -0.59
H 1.94 -3.13 1.07
H 0.45 -4.00 0.58

Bond lengths, start to saddle to product (Å; atoms in order): C6-Br8 1.99, 2.58, 3.41; O9-C10 1.38, 1.89, 3.52; Br8-C10 3.39, 2.56, 1.98